Isomers by computed energy, kcal/mol (gas phase, no zero-point energy; best shapes found; machine-learned potential, ±0.6 kcal/mol)

C[C@H]1[C@H](Br)CCOC1(Cl)Cl  0
C=C[C@@H](Br)[C@H](C)C(O)(Cl)Cl  16
CC(=C(Cl)Cl)C(Br)CCO  19
C=CC(Br)CCOC(Cl)Cl  26

C[C@@H]1C=NO[C@H]1O  0
CC(C=O)/C=N/O  10
C=CC(O)/C=N/O  21
CCC(C=O)N=O  26
C[C@@H]1C=[N+]([O-])[C@H]1O  28
C[C@H]1[C@H](O)[C@H]1N=O  40

NC(=O)N(O)S  0
NC(O)(S)N=O  21
NC1(O)SN1O  24
NC(O)([S-])[NH+]=O  31

C[C@H]1N=C(N)[Si@H](C)N1  0
CC1N=C(N)[SiH2]CN1  34
CC1NC[SiH2]C(=N)N1  36
C/C=N/C[SiH2]C(=N)N  41
C=C/N=C(/N)[SiH2]CN  46
CC(/N=C/N)N1C[SiH2]1  55
C/C=N\C(N)[SiH2]C=N  60
CC1N=C(N)[SiH-]C[NH2+]1  69

CCC1=NCC(F)(Br)C1  0
C=C(F)C/N=C(\Br)CC  16
C=C(F)CN/C(Br)=C/C  27

CCC1NC(=N)C1=O  0
CC/C=N/C(N)=C=O  13
C/C=C/NC(N)=C=O  19
CC(C=N)OC#CN  49